Lowest calculated barriers found (gas phase, electronic energies; reactants and products apart)

product, barrier, reaction energy (kcal/mol)

Start: CO[Si]1(O)C=C1.FC1=NCC1Br
CO[Si@]1(O)C[C@@H]1[C@@]1(F)N=C[C@H]1Br	32.8 ± 0.9	-26.7 ± 0.8  (addition)
CO[Si@](O)(F)/C=C\C1=NC[C@H]1Br	37.5 ± 0.9	-101.6 ± 0.8
CO[Si@]1(O)C[C@@H]1N1CC(Br)=C1F	41.2 ± 0.8	-4.7 ± 0.9  (addition)

---

Start: B[C@H](N)[C@@H](C)Cl.C=C(F)C(=C)Br
C=C(F)C(C)(Br)[BH-]1[NH2+]C1C(C)Cl	0.9 ± 0.8	-50.4 ± 0.8
C/C(F)=C(\Br)CB[C@H](N)[C@@H](C)Cl	43.1 ± 0.8	-35.5 ± 0.8  (addition)

---

Start: CC#CCCC(O)OC
CC#CCCC=O.CO	47.3 ± 0.4	15.8 ± 0.4  (loss of methanol)
CC#CC/C=C\OC.O	69.8 ± 0.4	21.7 ± 0.4  (loss of water)
COC1CCC=C(C)O1	79.5 ± 0.4	-26.3 ± 0.4
CC#CCC.COC=O	85.1 ± 0.4	2.0 ± 0.4